Calculated reactions, lowest barriers found (electronic energies, gas phase; relative to separate molecules; closed-shell steps only; machine-learned potential)

Reactant: C=CC=C.CC(C)C1CS1
Product: C/C=C\CC[C@H](C)[C@@H]1CS1
Reaction energy: -20.2 ± 0.7 kcal/mol
Barrier: 56.9 ± 2.1 kcal/mol

Reactant: C=CC=C.CC(C)C1CS1
Product: C=CCCC(C)(C)C1CS1
Reaction energy: -19.7 ± 0.7 kcal/mol
Barrier: 84.0 ± 0.8 kcal/mol

---

Reactant: C=C/C=C\OC.O=C(O)C1CS1
Product: CO/C=C\CCOC(=O)C1CS1
Reaction energy: -12.7 ± 0.8 kcal/mol
Barrier: 39.2 ± 0.8 kcal/mol

---

Reactant: C=C/C=C/OC.CC(C)C1CS1
Product: C/C=C\[C@H](OC)[C@]1(C(C)C)CS1
Reaction energy: -17.0 ± 0.8 kcal/mol
Barrier: 53.7 ± 0.8 kcal/mol

---

Reactant: C=C/C=C/OC.CC(=O)CC1CS1
Product: C/C=C\[C@H](OC)[C@@H](C(C)=O)[C@H]1CS1
Reaction energy: -20.2 ± 0.9 kcal/mol
Barrier: 43.2 ± 2.2 kcal/mol